Calculated relative energies of isomers, eV (gas phase, no zero-point energy; best shapes found; machine-learned potential)

isomer,energy
C#CC(O)CCOC,0.00
C=C1OC1CCOC,0.15 ± 0.01
C=C1[C@@H](O)[C@@H]1COC,0.35 ± 0.01

---

isomer,energy
N#CC(S)CN,0.00
N=C1NCC1S,0.56 ± 0.02
NCN=C=CS,1.21 ± 0.02

---

isomer,energy
O=NOCS(=O)(=O)CO,0.00
CS(=O)(=O)CO[N+](=O)[O-],0.97 ± 0.03
C=S(=O)(O)CO[N+](=O)[O-],3.01 ± 0.03
CS1(=O)(CON=O)OO1,4.19 ± 0.03

---

isomer,energy
N=C1COCC1[SiH3],0.00
COCC([SiH3])C#N,0.02 ± 0.02
COCC=C=N[SiH3],0.50 ± 0.02
COCC([SiH3])=C=N,0.93 ± 0.02
COCC1[SiH2]C1=N,1.79 ± 0.02

---

isomer,energy
[C-]#[N+][SiH2]CC,0.00
CC([SiH3])C#N,0.38 ± 0.02
CC=C=N[SiH3],0.88 ± 0.02
CC([SiH3])=C=N,1.28 ± 0.02
CC1[SiH2]C1=N,2.12 ± 0.02

---

isomer,energy
N#CC(CB(O)O)C(N)=O,0.00
N#C[C@@H]1CB(O)O[C@]1(N)O,0.69 ± 0.03
N#C/C(CB(O)O)=C(\N)O,0.70 ± 0.03
N#CC(CB(O)O)C(=N)O,0.73 ± 0.03
N=C=C(CB(O)O)C(N)=O,0.92 ± 0.03

---

isomer,energy
C=C(C#CCl)/C=C/Br,0.00
ClC#CC1=C(Br)CC1,0.23 ± 0.02
ClC#CC1CC=C1Br,0.47 ± 0.02
ClC#C[C@@]12C[C@@H]1[C@@H]2Br,1.06 ± 0.02
Cl/C=C1/[C@]23C[C@]12[C@H]3Br,1.53 ± 0.02

---

isomer,energy
CC(Cl)CC(N)N,0.00
NC(N)CCCCl,0.08 ± 0.02
C[C@@H](Cl)[C@@H](N)CN,0.11 ± 0.02

---

isomer,energy
C[C@@]1(O)C[C@@H](C#N)C(=O)O1,0.00
CC(=O)CC(C#N)C(=O)O,0.05 ± 0.03
C[C@@]1(O)C[C@H](C#N)C(=O)O1,0.07 ± 0.03
C=C1CC(C(=O)O)C(=N)O1,0.42 ± 0.03
C/C(O)=C/C(C#N)C(=O)O,0.49 ± 0.03
CC1=CC(C#N)C(O)(O)O1,0.74 ± 0.03
C=C1CC(C#N)C(O)(O)O1,0.80 ± 0.03

---

isomer,energy
CC(=O)NC1C[Si](C)(C)CC1=N,0.00
CC(=O)NC(C#N)C[Si](C)(C)C,0.14 ± 0.04
CC(=O)N1C(=N)C1C[Si](C)(C)C,1.77 ± 0.04
CC1(O)N=C=C(C[Si](C)(C)C)N1,2.98 ± 0.04